[1,3] shift of a group: 10 computed examples (electronic energies, gas phase; closed-shell steps only)

barrier in kcal/mol
CC(=O)C1(Cl)[C@@H](C)[C@@H]1C | CC1=C(Cl)[C@@H](C)[C@H](C)O1 | 47.2 ± 0.6
C=C=C(O)Cl | OCC#CCl | 73.5 ± 0.3
C=NC(F)Br | FC/N=C\Br | 63.7 ± 0.4
C[N+](=O)C=[B-](O)O | [CH]N(C)OB(O)O | 25.4 ± 0.5
C#CCCBr | C=C=CCBr | 80.5 ± 2.0
CC(=O)[C@@]1(C[SiH3])C[C@@H]1O | CC1=C(C[SiH3])CC(O)O1 | 42.1 ± 0.6
C/[O+]=C/OCBr | C=[O+]C(Br)OC | 42.4 ± 0.5
CC1CNC2=C1CCO2 | CC1CNC(=O)C12CC2 | 43.8 ± 2.1
CCCC(NC)NCSC | CCCC(NC)[NH+](C)C[S-] | 70.1 ± 0.7
C=C=NO/C(=C\C)CC | C=C=NC(C)C(=O)CC | 10.6 ± 0.6